Computed reactions, easiest found (gas phase, electronic energies; reactants and products apart; closed-shell steps only)

Reactions of Cl.N=CS
- NC(S)Cl: reaction energy -52 ± 1 kJ/mol; Ea = 45 ± 1 kJ/mol
- N=CCl.S: reaction energy 11 ± 1 kJ/mol; Ea = 183 ± 1 kJ/mol
Reactions of C[C@@H](N)[C@]1(C)BCCC1
- BCCC/C(C)=C(\C)N: reaction energy 31 ± 3 kJ/mol; Ea = 74 ± 3 kJ/mol
- C[C@@H](N)[C@@H](C)C[C@H]1BC1: reaction energy 148 ± 3 kJ/mol; Ea = 315 ± 3 kJ/mol
- C=CBC(C)(C)C(C)N: reaction energy 60 ± 3 kJ/mol; Ea = 406 ± 3 kJ/mol
Reactions of O=C(F)[C@@]12N[C@H]1O2
- N=CC(=O)C(=O)F: reaction energy -263 ± 2 kJ/mol; Ea = 28 ± 2 kJ/mol
- N=C(C=O)C(=O)F: reaction energy -272 ± 2 kJ/mol; Ea = 29 ± 2 kJ/mol
Reactions of OC/C(F)=C/OC1CS1
- C=CSC(F)(C=O)CO: reaction energy -61 ± 3 kJ/mol; Ea = 210 ± 3 kJ/mol
- OC[C@@]1(F)SC[C@H]2O[C@H]21: reaction energy -79 ± 3 kJ/mol; Ea = 252 ± 3 kJ/mol
- C1=CS1.O=CC(F)CO: reaction energy 166 ± 3 kJ/mol; Ea = 272 ± 3 kJ/mol
- F.OC=C=COC1CS1: reaction energy 81 ± 3 kJ/mol; Ea = 337 ± 3 kJ/mol
- C=O.F/C=C\OC1CS1: reaction energy 91 ± 3 kJ/mol; Ea = 349 ± 3 kJ/mol
Reactions of NC1(NO)C=NCC1
- N=O.NC1=CNCC1: reaction energy 160 ± 2 kJ/mol; Ea = 205 ± 3 kJ/mol
- [NH3+]C1([N-]O)C=NCC1: reaction energy 228 ± 2 kJ/mol; Ea = 235 ± 2 kJ/mol
- N=C1C=NCC1.NO: reaction energy 67 ± 2 kJ/mol; Ea = 260 ± 2 kJ/mol
- NC1=CN=CC1.NO: reaction energy 76 ± 2 kJ/mol; Ea = 268 ± 9 kJ/mol
- NC1=CCN=C1.NO: reaction energy 65 ± 2 kJ/mol; Ea = 284 ± 2 kJ/mol
- N[C@@]12CCN[C@@H]1N2O: reaction energy 63 ± 2 kJ/mol; Ea = 294 ± 2 kJ/mol
Reactions of N=C[SiH3].Oc1ccccc1
- N[C@@H]([SiH3])[C@@H]1C=CC=CC1=O: reaction energy -13 ± 3 kJ/mol; Ea = 59 ± 3 kJ/mol
- OC1=C[C@@H]2C=C[C@H]1N[C@@H]2[SiH3]: reaction energy 52 ± 3 kJ/mol; Ea = 148 ± 3 kJ/mol
- O=C1C=CC=CC1NC[SiH3]: reaction energy 11 ± 3 kJ/mol; Ea = 173 ± 3 kJ/mol
- C=N.[SiH3]Oc1ccccc1: reaction energy -98 ± 3 kJ/mol; Ea = 193 ± 3 kJ/mol
- N=C[SiH2][C@H]1C=C[C@H](O)C=C1: reaction energy 21 ± 3 kJ/mol; Ea = 197 ± 3 kJ/mol
Reactions of N=CC1CO1.O
- N[C@@H](O)[C@@H]1CO1: reaction energy -63 ± 2 kJ/mol; Ea = 182 ± 2 kJ/mol
- N[C@@H](O)[C@H]1CO1: reaction energy -64 ± 2 kJ/mol; Ea = 187 ± 2 kJ/mol
Reactions of OC1NCNN1
- NNCNC=O: reaction energy -36 ± 2 kJ/mol; Ea = 167 ± 2 kJ/mol
- C1=NNCN1.O: reaction energy 25 ± 2 kJ/mol; Ea = 187 ± 2 kJ/mol
- NCNNC=O: reaction energy -26 ± 2 kJ/mol; Ea = 187 ± 2 kJ/mol
- C1=NCNN1.O: reaction energy 33 ± 2 kJ/mol; Ea = 188 ± 2 kJ/mol
- NNC/N=C/O: reaction energy 17 ± 2 kJ/mol; Ea = 271 ± 2 kJ/mol
- C=NC(O)NN: reaction energy 48 ± 2 kJ/mol; Ea = 280 ± 2 kJ/mol
- NNC/N=C\O: reaction energy 32 ± 2 kJ/mol; Ea = 307 ± 2 kJ/mol
Reactions of CC1CC(Br)=C(F)O1
- C[C@@H]1C[C@@]1(Br)C(=O)F: reaction energy -37 ± 2 kJ/mol; Ea = 188 ± 9 kJ/mol
- C[C@@H]1C[C@]1(Br)C(=O)F: reaction energy -34 ± 2 kJ/mol; Ea = 194 ± 9 kJ/mol
- CC1=[O+][C-](F)C(Br)C1: reaction energy 169 ± 9 kJ/mol; Ea = 298 ± 2 kJ/mol
Reactions of NCC[C@@H](F)[C@@H](S)NS
- NCC[C@@H](F)[C@@H](S)[NH2+][S-]: reaction energy 24 ± 3 kJ/mol; Ea = 132 ± 3 kJ/mol
- NCC[C@@H](F)[C@@H]([S-])[NH2+]S: reaction energy 90 ± 3 kJ/mol; Ea = 143 ± 3 kJ/mol
- NCCC(F)/C=N\S.S: reaction energy 62 ± 3 kJ/mol; Ea = 202 ± 3 kJ/mol
- F.NC/C=C/C(S)NS: reaction energy 65 ± 3 kJ/mol; Ea = 272 ± 3 kJ/mol
- F.NCC/C=C(\S)NS: reaction energy 41 ± 3 kJ/mol; Ea = 274 ± 3 kJ/mol
Reactions of CSC(C)C1(CCl)[BH2-][NH+]1C
- BN(C)/C(=C/C)CCl.CS: reaction energy 10 ± 3 kJ/mol; Ea = 257 ± 3 kJ/mol
- BNC.CS/C(C)=C/CCl: reaction energy -6 ± 3 kJ/mol; Ea = 262 ± 3 kJ/mol
- BN(C)[C@@H](CCl)[C@@H](C)SC: reaction energy -75 ± 3 kJ/mol; Ea = 291 ± 3 kJ/mol
- C=CC1(CCl)[BH2-][NH+]1C.CS: reaction energy 107 ± 3 kJ/mol; Ea = 296 ± 3 kJ/mol
Reactions of N=CC1CC1.O
- NC(O)C1CC1: reaction energy -47 ± 2 kJ/mol; Ea = 177 ± 2 kJ/mol
- C1CC1.N=CO: reaction energy 3 ± 2 kJ/mol; Ea = 368 ± 2 kJ/mol
- ONCC1CC1: reaction energy 115 ± 2 kJ/mol; Ea = 368 ± 2 kJ/mol